Loss of ketene: 5 computed examples (gas phase, no zero-point energy; products apart; closed-shell steps only)

barrier, reaction energy in eV
- CC(=O)C1(CF)CC1 → C=C=O.FCC1CC1: 3.94 ± 0.02, 1.38 ± 0.02
- CC/C(SC(C)=O)=C(/F)CO → C=C=O.CCC(=S)C(F)CO: 2.78 ± 0.03, 1.28 ± 0.03
- C=C(OF)C1(CC)CN1 → C=C=O.CCC(=N)CF: 2.20 ± 0.09, -3.34 ± 0.03
- COCC(CC(C)=O)OC → C=C=O.COCC(C)OC: 3.93 ± 0.02, 1.22 ± 0.02
- C#CO[C@@H]1C[C@@]1(C)CC → C=C=O.CCC1(C)C=C1: 2.00 ± 0.02, 0.35 ± 0.02